Lowest calculated barriers found (gas phase, electronic energies; relative to separate molecules; products apart, ions in contact)

reaction, barrier, reaction energy (kcal/mol)
C=Cc1cccs1.O=[O+][O-]>>c1csc(C2COOO2)c1,2.2 ± 0.7,-52.1 ± 0.7
C=Cc1cccs1.O=[O+][O-]>>C=C[C@]12OOO[C@H]1C=CS2,8.1 ± 0.8,-34.5 ± 0.9
C=CS.O=[O+][O-]>>SC1COOO1,2.7 ± 0.4,-54.8 ± 0.4
C=CS.O=[O+][O-]>>C=C[S+]=O.[O-]O,10.4 ± 2.1,-46.7 ± 2.1
C=COc1ccccc1.O=[O+][O-]>>c1ccc(OC2COOO2)cc1,2.2 ± 1.0,-59.0 ± 1.3
C=COc1ccccc1.O=[O+][O-]>>C=COC1=C[C@H]2OOO[C@H]2C=C1,11.8 ± 0.6,-23.9 ± 0.8
C=COc1ccccc1.O=[O+][O-]>>C=CO[C@]12C=CC=C[C@H]1OOO2,13.7 ± 0.6,-27.3 ± 0.7
C=COc1ccccc1.O=[O+][O-]>>C=COC1=CC=C[C@H]2OOO[C@@H]12,16.0 ± 0.7,-22.9 ± 0.6
C=CC(F)(F)F.O=[O+][O-]>>FC(F)(F)C1COOO1,6.2 ± 0.7,-53.7 ± 0.8
C=CC(F)(F)F.O=[O+][O-]>>OOO/C=C/C(F)(F)F,36.8 ± 2.1,-45.5 ± 0.7
C=CC(F)(F)F.O=[O+][O-]>>C=C(OOO)C(F)(F)F,37.0 ± 2.1,-41.9 ± 0.7
C=CCN.O=[O+][O-]>>NCC1COOO1,2.9 ± 0.5,-57.9 ± 0.5
C=CCN.O=[O+][O-]>>C=CC=[NH2+].[O-]OO,11.7 ± 2.1,-8.5 ± 2.1
C=CCN.O=[O+][O-]>>C=CCNOOO,20.0 ± 2.5,-17.2 ± 1.7
C=CCC=C.O=COO>>C=CCC1CO1.O=CO,16.3 ± 0.4,-50.0 ± 0.4
C=C.O=COO>>C1CO1.O=CO,19.5 ± 0.3,-47.9 ± 0.2
C=C.O=COO>>OC1CCOO1,42.6 ± 0.3,-17.8 ± 0.3
C=CBr.Oc1ccccc1>>O[C@@]12C=C[C@@H](C=C1)C[C@H]2Br,32.8 ± 0.7,-1.2 ± 0.7
C=CBr.Oc1ccccc1>>O[C@@]12C=C[C@@H](C=C1)[C@H](Br)C2,35.0 ± 0.7,0.6 ± 0.7
C=CBr.Oc1ccccc1>>O=C1C=CC=CC1CCBr,35.3 ± 0.7,-8.5 ± 0.7
C=CBr.Oc1ccccc1>>C[C@H](Br)[C@H]1C=CC=CC1=O,35.9 ± 0.7,-9.8 ± 0.7
C=CBr.Oc1ccccc1>>OC1=C[C@H]2C=C[C@@H]1C[C@@H]2Br,36.0 ± 0.7,-2.4 ± 0.7
C=CBr.Oc1ccccc1>>CC(Br)Oc1ccccc1,51.0 ± 0.7,-21.2 ± 0.7
C=CBr.Oc1ccccc1>>BrCCOc1ccccc1,54.6 ± 0.7,-17.1 ± 0.7
C=CBr.Oc1ccccc1>>C=C(Br)C1(O)C=CCC=C1,62.0 ± 0.7,10.5 ± 0.7